Easiest reactions found, calculated (gas phase, electronic energies; reactants and products apart; closed-shell steps only)

reaction, barrier, reaction energy (kJ/mol)
COc1ccc(/C=C\CCl)cc1.O>>COc1ccc(CC(O)CCl)cc1,251 ± 4,-57 ± 4
C=CCCl.O>>C=CCO.Cl,204 ± 2,28 ± 1
C=CCCl.O>>CC(O)CCl,233 ± 1,-74 ± 1
C=CCCl.O>>OCCCCl,237 ± 1,-57 ± 1